Loss of fluoromethane, calculated (gas phase, no zero-point energy; products apart; closed-shell steps only; from a machine-learned potential)

barrier, reaction energy in kcal/mol
CO/C(F)=C/SN=N | CF.N=NSC=C=O | 73.1 ± 0.6 | 9.5 ± 0.6
FCC1(S)CC1 | CF.S=C1CC1 | 97.9 ± 0.5 | 35.1 ± 0.4
CN1CCNC1(C)F | CC1=NCCN1.CF | 83.2 ± 0.6 | 15.7 ± 0.6
CCC(F)N(C)CF | C=NC(F)CC.CF | 94.9 ± 2.1 | 22.1 ± 0.6